[1,3] hydrogen shift, calculated (electronic energies, gas phase; closed-shell steps only; ±0.5 kcal/mol)

(reaction energy; kcal/mol)
C=C/C=[O+]/[BH2-]C>>C=CCOBC  -40
CN(CC(N)F)C(C)(C)S>>C[NH+](CC(N)F)C(C)(C)[S-]  14
BCCN(C)NS>>BCC[NH+](C)N[S-]  19
O=C1NNCCS1>>OC1=NNCCS1  8
C=C(N)/C=C/CCl>>[CH-]=C([NH3+])/C=C/CCl  68
C[C@@H]1CSC[C@]1(N)F>>C[C@@H]1CS[CH-][C@]1([NH3+])F  68